Loss of ethane, calculated barrier and reaction energy (gas phase, no zero-point energy; products apart; closed-shell steps only; from a machine-learned potential)

(barrier, reaction energy; kJ/mol)
CC[C@@](O)(F)/C=N/[C@@H](C)O>>CC.CC(O)/N=C/C(=O)F  389 ± 3  +50 ± 3
CCC1(C)C=C=CC[SiH2]1>>CC.CC1=CC#CC[SiH2]1  341 ± 3  +119 ± 3
CCOCC(N)(N)C[SiH3]>>CC.NC1(N)CO[SiH2]C1  315 ± 3  -121 ± 3
CCP(N)C(C)(C)Cl>>CC.CC(C)(Cl)P=N  401 ± 2  +126 ± 2
CCC(O)COC=O>>CC.O=CCOC=O  384 ± 1  +75 ± 1
CC/C(O)=C(\C)C(C)F>>CC.CC(=C=O)C(C)F  380 ± 3  +76 ± 3
CCC(N)CN(C)C>>CC.CN(C)CC=N  445 ± 2  +83 ± 2
CCC1CCN=CN1>>C1=NC=NCC1.CC  418 ± 2  +103 ± 2
CCCPC=C1CC1>>C=PC=C1CC1.CC  385 ± 2  +83 ± 2
CC[C@@](N)(F)[C@@H](C)NC>>CC.CNC(C)C(=N)F  442 ± 3  +73 ± 3